Calculated barriers (gas phase, no zero-point energy; relative to separate molecules; closed-shell steps only; machine-learned potential)

From C/C=C(\Br)C=O.CC1=CC=NC1

| product | barrier (kJ/mol) |
|---|---|
| CC1=CC=[N+](C(C)/C(Br)=C/[O-])C1 | 72 ± 4 |
| C[C@H]1N2C=C[C@](C)(C2)[C@]1(Br)C=O | 96 ± 4 |
| C/C=C(\Br)[C@H]1O[C@@]2(C)C=CN1C2 | 108 ± 4 |
| C=C1CN=C[C@H]1[C@H](C)[C@@H](Br)C=O | 144 ± 4 |
| C[C@H]1CN=C[C@@H]1[C@@H](C)C(Br)=C=O | 193 ± 4 |
| C/C=C(\Br)C(=O)C1(C)C=CNC1 | 199 ± 4 |
| C=CC(Br)(C=O)N1CC=C(C)C1 | 207 ± 4 |

---

From C=C(O)C(=O)OC

| product | barrier (kJ/mol) |
|---|---|
| COC1(O)CC1=O | 257 ± 1 |
| COC(=O)C(C)=O | 285 ± 1 |
| C=O.CC(O)=C=O | 342 ± 1 |

---

From N[C@]12C[C@H]1NC=C2N=O

| product | barrier (kJ/mol) |
|---|---|
| NC1=C(N=O)[CH-][NH+]=CC1 | 45 ± 3 |